Computed reactions, easiest found (electronic energies, gas phase; products apart; closed-shell steps only; ±0.6 kcal/mol)

Reactions of COC1(F)CNCCO1

| product | barrier (kcal/mol) | reaction energy (kcal/mol) |
|---|---|---|
| COC1=CNCCO1.F | 47 | 26 |
| COCCNCC(=O)F | 71 | 3 |
| CO.FC1=CNCCO1 | 83 | 33 |
| C=CNCC(O)(F)OC | 85 | 5 |
| C.O=CCNCC(=O)F | 96 | 4 |
| C=NCC(F)(OC)[OH+][CH2-] | 106 | 104 |

Reactions of C=CSC(Cl)(Br)C(=C)O

| product | barrier (kcal/mol) | reaction energy (kcal/mol) |
|---|---|---|
| O/C(CCC=S)=C(/Cl)Br | 26 | -8 |
| O/C(CCC=S)=C(\Cl)Br | 30 | -9 |
| C[C@H]1CC(=O)[C@@](Cl)(Br)S1 | 39 | -33 |
| C[C@H]1CC(=O)[C@](Cl)(Br)S1 | 39 | -34 |
| OC1=C(Cl)SC(Br)CC1 | 50 | -30 |
| C=C1O[C@H](C)S[C@@]1(Cl)Br | 52 | -14 |
| C=C1O[C@H](C)S[C@]1(Cl)Br | 52 | -14 |

Reactions of CC12OC[BH-]3[O+]1C32O

| product | barrier (kcal/mol) | reaction energy (kcal/mol) |
|---|---|---|
| CC1=C(O)OBCO1 | 4 | -33 |
| C[C@]12OB[C@@]1(O)CO2 | 22 | -15 |
| CC1=[O+]C[BH-](O)C1=O | 34 | -8 |
| CC1(O)OCBC1=O | 46 | -3 |

Reactions of C[C@]1(O)CC=C[C@H]1N

| product | barrier (kcal/mol) | reaction energy (kcal/mol) |
|---|---|---|
| CC(=O)CC/C=C/N | 66 | 2 |
| C=CCC(N)C(C)=O | 69 | 6 |
| C=C1CC=CC1N.O | 71 | 18 |
| C[C@]1(O)CC[C@H]2N[C@H]21 | 78 | 9 |
| C/C=C\C(N)C(C)=O | 83 | 5 |
| C.NC1C=CCC1=O | 91 | 10 |

Reactions of C[C@H](CN)O[C@H](Cl)C=O

| product | barrier (kcal/mol) | reaction energy (kcal/mol) |
|---|---|---|
| CC(=O)CN.O/C=C/Cl | 60 | 11 |
| C/C=C/N.O=CC(O)Cl | 64 | 11 |
| C/C=C\N.O=CC(O)Cl | 66 | 11 |
| C[C@H](CN)O[C][C@H](O)Cl | 75 | 44 |
| CC(CN)O/C(Cl)=C/O | 80 | 7 |

Reactions of C#C[C@H]1CC[C@](F)(Br)C1

| product | barrier (kcal/mol) | reaction energy (kcal/mol) |
|---|---|---|
| Br.C#CC1CC=C(F)C1 | 48 | 21 |
| Br.C#CC1C=C(F)CC1 | 52 | 22 |
| C#CC1C=C(Br)CC1.F | 62 | 14 |
| C#CC1CC=C(Br)C1.F | 67 | 14 |